Calculated reactions, lowest barriers found (gas phase, electronic energies; ±1.8 kJ/mol)

C=C=N/C=C\N

| product | barrier (kJ/mol) | reaction energy (kJ/mol) |
|---|---|---|
| C=C1[N-]C=C[NH2+]1 | 103 | 78 |
| C=C/N=C\C=N | 144 | -5 |
| CC#[N+][CH-]C=N | 163 | 72 |
| C=C1N=CC1N | 223 | 32 |